Isomers, calculated energies in kcal/mol (gas phase, electronic energies; best shapes found; from a machine-learned potential, ±0.9 kcal/mol)

isomer,energy
O=C(O)c1ncccc1C(F)(F)F,0.0
O=C(O)C1=NC(F)C=CC1=C(F)F,42.6
O=C(O)c1[nH+][c-]ccc1C(F)(F)F,45.0
O=C(O)C1=NC=C=CC1C(F)(F)F,75.8

isomer,energy
CS/C(C)=C(\Br)CO,0.0
CS[C@@]1(C)OC[C@@H]1Br,4.7
CS[C@](C)(Br)[C@H]1CO1,10.8